Isomers by computed energy, kJ/mol (gas phase, no zero-point energy; best shapes found; ±1.8 kJ/mol)

| isomer | energy |
|---|---|
| N#CCOCN | 0 |
| NCOC1=NC1 | 123 |
| C1NC2(CN2)O1 | 161 |

| isomer | energy |
|---|---|
| C=[N+](C)CC=O | 0 |
| C=[N+]1CCOC1 | 5 |
| C=[N+](C)/C=C/O | 8 |
| C=NC/C=[O+]\C | 140 |